Lowest calculated barriers found (gas phase, electronic energies; products apart; closed-shell steps only)

# COC(=O)C(C)CCS

| product | reaction energy (kcal/mol) | barrier (kcal/mol) |
|---|---|---|
| CO[C@]1(O)SCC[C@@H]1C | 8.1 ± 0.6 | 38.5 ± 0.6 |
| CO[C@]1(O)SCC[C@H]1C | 8.1 ± 0.6 | 38.8 ± 0.6 |
| CC1CCSC1=O.CO | 10.2 ± 0.6 | 53.9 ± 0.6 |
| C=CC(C)C(=O)OC.S | 22.4 ± 0.6 | 75.9 ± 0.6 |
| CCCCSC(=O)OC | -0.8 ± 0.6 | 88.6 ± 0.6 |
| C=S.COC(=O)C(C)C | 26.9 ± 0.6 | 89.2 ± 2.1 |
| COC(C)CCS.[C-]#[O+] | 24.9 ± 0.6 | 101.8 ± 0.6 |

* * *

# OCC(O)COC(F)(F)F

| product | reaction energy (kcal/mol) | barrier (kcal/mol) |
|---|---|---|
| F.OCC1COC(F)(F)O1 | 3.5 ± 0.7 | 67.3 ± 0.7 |
| C=C(O)CO.OC(F)(F)F | 11.2 ± 0.7 | 70.0 ± 0.7 |
| O=C(F)F.OCC(O)CF | 11.5 ± 0.7 | 75.2 ± 0.7 |
| O.OC/C=C\OC(F)(F)F | 16.6 ± 0.7 | 75.2 ± 0.7 |
| C=C(O)COC(F)(F)F.O | 10.5 ± 0.7 | 75.8 ± 0.7 |
| O.OC/C=C/OC(F)(F)F | 16.4 ± 0.7 | 76.5 ± 0.7 |
| O.O/C=C/COC(F)(F)F | 11.5 ± 0.7 | 78.5 ± 0.7 |
| C=O.OCCOC(F)(F)F | 22.2 ± 0.7 | 100.5 ± 0.7 |
| COC(F)(F)F.O=CCO | 16.2 ± 0.7 | 102.8 ± 0.7 |